Calculated reactions (gas phase, electronic energies; closed-shell steps only)

Reactant: NB1C=C(S)CC1
Product: NB1CCC(=S)C1
Barrier: 2.33 ± 0.02 eV

Reactant: NB1C=C(S)CC1
Product: NB1CC[C@H]2S[C@@H]12
Barrier: 2.48 ± 0.09 eV

Reactant: NB1C=C(S)CC1
Product: CCB(N)C=C=S
Barrier: 3.12 ± 0.02 eV

Reactant: NB1C=C(S)CC1
Product: CC/C(S)=C\B=N
Barrier: 3.47 ± 0.02 eV

Reactant: NB1C=C(S)CC1
Product: C=C(S)CCB=N
Barrier: 3.50 ± 0.02 eV

Reactant: NB1C=C(S)CC1
Product: C/C=C(S)\C=B\N
Barrier: 4.17 ± 0.02 eV

Reactant: CC1=CCCCC1C=O
Product: C=C1[C@@H]2CCC[C@H]1[C@@H]2O
Barrier: 2.75 ± 0.02 eV

Reactant: CC1=CCCCC1C=O
Product: CC1=CCCC/C1=C/O
Barrier: 3.07 ± 0.02 eV

Reactant: CC1=CCCCC1C=O
Product: C=O.CC1=CCCC=C1
Barrier: 3.22 ± 0.02 eV

Reactant: CC1=CCCCC1C=O
Product: C=C1[C@H]2CCC[C@@H]1OC2
Barrier: 3.42 ± 0.09 eV

Reactant: CC1=CCCCC1C=O
Product: C/C=C/CCCC=C=O
Barrier: 4.01 ± 0.02 eV

Reactant: CC1=CCCCC1C=O
Product: C[C@H]1[C@@H]2CCC[C@]12C=O
Barrier: 4.09 ± 0.02 eV

Reactant: CC/C(Br)=N\SC
Product: C.C/C=C(\Br)N=S
Barrier: 3.35 ± 0.02 eV

Reactant: CC/C(Br)=N\SC
Product: C.C/C=C(/Br)N=S
Barrier: 3.46 ± 0.09 eV